Calculated reaction path (gas phase, no zero-point energy; ±0.6 kcal/mol)

C=CC(=C=O)C#N → N#CC1=CCC1=O (ring closure (ring of 4))

10
reactant, positions in Å
C 0.33 0.37 -1.70
C 0.73 0.24 -0.44
C -0.14 -0.13 0.70
C -1.47 -0.03 0.60
O -2.61 0.07 0.48
C 0.39 -0.58 1.94
N 0.86 -0.93 2.93
H 1.03 0.68 -2.46
H -0.69 0.20 -2.01
H 1.76 0.40 -0.16

10
transition state, 28.5 kcal/mol above the reactant
C 0.07 0.29 -1.51
C 0.89 0.24 -0.36
C 0.07 -0.15 0.70
C -1.16 0.23 0.15
O -2.26 0.63 0.26
C 0.33 -0.75 1.97
N 0.55 -1.21 3.00
H 0.25 1.02 -2.29
H -0.42 -0.62 -1.81
H 1.90 0.61 -0.25

10
product, 0.3 kcal/mol relative to the reactant
C -0.13 0.34 -1.35
C 0.97 0.03 -0.35
C 0.16 -0.14 0.72
C -1.06 0.14 -0.13
O -2.24 0.19 0.06
C 0.37 -0.47 2.08
N 0.51 -0.73 3.20
H -0.14 1.34 -1.77
H -0.27 -0.40 -2.14
H 2.04 -0.04 -0.45

Changing bonds at start, saddle and product (Å; atoms numbered as listed): C1–C4 2.95, 2.07, 1.55


CC1(O)C(O)=CCC=C1S → C[C@@]1(O)[C@@]2(O)C=CC[C@@]12S

20
reactant, positions in Å
C 0.82 1.26 1.15
C 0.13 0.72 -0.10
O -0.05 1.79 -1.04
C 1.02 -0.28 -0.79
O 2.06 0.28 -1.48
C 0.87 -1.59 -0.69
C -0.27 -2.21 0.06
C -1.35 -1.23 0.37
C -1.20 0.09 0.26
S -2.51 1.19 0.72
H 1.78 1.70 0.88
H 0.99 0.45 1.86
H 0.20 2.02 1.63
H -0.42 2.53 -0.56
H 1.80 1.18 -1.69
H 1.60 -2.24 -1.17
H 0.08 -2.67 0.99
H -0.69 -3.03 -0.53
H -2.31 -1.62 0.69
H -2.75 1.66 -0.51

20
transition state, 56.2 kcal/mol above the reactant
C 0.97 1.03 1.37
C 0.27 0.83 0.03
O 0.28 2.07 -0.66
C 0.99 -0.18 -0.84
O 1.66 0.30 -1.89
C 0.97 -1.52 -0.55
C -0.04 -2.00 0.31
C -1.19 -1.12 0.54
C -1.11 0.23 0.17
S -2.54 1.22 -0.01
H 1.98 1.39 1.22
H 1.01 0.09 1.91
H 0.41 1.76 1.96
H -0.65 2.31 -0.83
H 1.50 1.26 -1.88
H 1.63 -2.19 -1.08
H -0.05 -3.00 0.70
H -1.32 -1.89 -0.39
H -1.98 -1.46 1.20
H -2.97 0.82 -1.22

20
product, 15.4 kcal/mol relative to the reactant
C 0.97 0.80 1.57
C 0.34 0.92 0.22
O 0.40 2.24 -0.27
C 0.46 -0.10 -0.89
O 0.72 0.35 -2.17
C 0.84 -1.49 -0.55
C -0.05 -2.06 0.27
C -1.21 -1.15 0.59
C -0.90 0.13 -0.19
S -2.21 0.98 -1.03
H 1.97 1.23 1.54
H 1.05 -0.23 1.88
H 0.39 1.35 2.30
H -0.50 2.48 -0.56
H 0.94 1.29 -2.08
H 1.75 -1.94 -0.92
H 0.04 -3.05 0.70
H -2.16 -1.57 0.26
H -1.29 -0.96 1.66
H -1.75 0.76 -2.27

Changing bonds at start, saddle and product (Å; atoms numbered as listed): C7–H18 1.09, 1.47, 2.16; C4–C9 2.48, 2.37, 1.54; C8–H18 2.11, 1.21, 1.09